Computed barriers and reaction energies (gas phase, no zero-point energy; products apart; closed-shell steps only; machine-learned potential)

Cc1cccnc1[O:1][C:2](=O)[CH3:3]>>Cc1cccnc1[OH:1].O=[C:2]=[CH2:3]
broken O1-C2, C3-H4; formed O1-H4
activation energy 67.0 ± 0.8 kcal/mol   energy change 29.4 ± 0.8 kcal/mol

C[C:2](=O)[O:1]c1ncccc1[CH3:3]>>C1=CC(=[CH2:3])C(=[O:1])N=C1.C[CH:2]=O
broken O1-C2, C3-H4; formed C2-H4
activation energy 72.7 ± 0.8 kcal/mol   energy change 52.0 ± 0.8 kcal/mol

CC(=O)Oc1n[cH:1]ccc1[CH3:2]>>CC(=O)OC1=N[CH2:1]C=CC1=[CH2:2]
broken C2-H3; formed C1-H3
activation energy 93.7 ± 0.8 kcal/mol   energy change 27.7 ± 0.8 kcal/mol

* * *

CC(=O)Nc1ncccc1-c1cc[c:1]([O:2][CH3:3])cc1>>CC(=O)Nc1ncccc1-c1cc[cH:1]cc1.[O:2]=[CH2:3]
broken C1-O2, C3-H4; formed C1-H4
activation energy 108.1 ± 1.3 kcal/mol   energy change 13.2 ± 1.3 kcal/mol

* * *

C[C:3](Cc1cccn[c:1]1[Cl:2])=[O:4]>>C[C:3]1([Cl:2])Cc2cccn[c:1]2[O:4]1
broken C1-Cl2; formed C1-O4, Cl2-C3
activation energy 53.3 ± 0.9 kcal/mol   energy change -4.8 ± 0.8 kcal/mol

CC([CH2:1]c1cccnc1Cl)=[O:2]>>C/C(=[CH:1]\c1cccnc1Cl)[OH:2]
broken C1-H3; formed O2-H3
activation energy 66.0 ± 0.8 kcal/mol   energy change 8.7 ± 0.8 kcal/mol

CC(=O)[CH2:3][c:2]1c(Cl)ncc[cH:1]1>>CC(=O)[C@H:3]1[C@H:1]2C=CN=C(Cl)[C@H:2]21
broken C3-H4; formed C1-C3, C2-H4
activation energy 82.8 ± 2.1 kcal/mol   energy change 35.0 ± 0.8 kcal/mol

O=[C:3]([CH2:2]c1cccn[c:1]1Cl)[CH3:4]>>Cl[CH:1]1N=CC=CC1=[CH2:2].O=[C:3]=[CH2:4]
broken C2-C3, C4-H5; formed C1-H5
activation energy 87.8 ± 0.8 kcal/mol   energy change 59.2 ± 0.8 kcal/mol

CC(=O)[CH2:2]c1c(Cl)ncc[cH:1]1>>CC(=O)/[CH:2]=C1/C(Cl)=NC=C[CH2:1]1
broken C2-H3; formed C1-H3
activation energy 93.8 ± 0.8 kcal/mol   energy change 27.4 ± 0.8 kcal/mol

Clc1c(CC([CH3:3])=[O:4])[cH:1]cc[n:2]1>>ClC1=C2CC(=[CH2:3])[O:4][CH:1]2C=C[NH:2]1
broken C3-H5; formed C1-O4, N2-H5
activation energy 97.6 ± 2.1 kcal/mol   energy change 34.7 ± 0.8 kcal/mol

* * *

c1cncc(C([CH3:1])=[O:2])c1>>c1cncc(C(=[CH2:1])[OH:2])c1
broken C1-H3; formed O2-H3
activation energy 67.5 ± 0.6 kcal/mol   energy change 11.9 ± 0.6 kcal/mol

* * *

COc1ncccc1S(=O)([CH3:1])=[O:2]>>COc1ncccc1S(=O)(=[CH2:1])[OH:2]
broken C1-H3; formed O2-H3
activation energy 66.3 ± 0.9 kcal/mol   energy change 46.8 ± 0.9 kcal/mol

CS(=O)(c1cccnc1[O:1][CH3:2])=[O:3]>>CS(=O)(=C1C=CC=NC1=[O:1])[O:3][CH3:2]
broken O1-C2; formed C2-O3
activation energy 79.0 ± 0.8 kcal/mol   energy change 35.3 ± 0.8 kcal/mol

* * *

C(c1cc[cH:1]cn1)#[CH:2]>>C1=C2C=C[CH:1](C=N2)[CH:2]=1
formed C1-C2
activation energy 94.3 ± 0.6 kcal/mol   energy change 78.2 ± 0.6 kcal/mol

c1cnc([C:2]#[CH:3])[cH:1]c1>>C1=CN=C2[C:1](=C1)[C:2]2=[CH2:3]
broken C1-H4; formed C1-C2, C3-H4
activation energy 108.7 ± 0.6 kcal/mol   energy change 43.2 ± 0.6 kcal/mol